Computed reactions and their energies (gas phase, electronic energies; relative to separate molecules; products in contact)

Start: C=CNOC#CC(=S)OC

| product | reaction energy (kcal/mol) |
|---|---|
| COC(=S)C(=C=O)CC=N | -84.5 ± 0.7 |

Start: C=CSCS.O=CC1=C(S)C1

| product | reaction energy (kcal/mol) |
|---|---|
| C[C@H](SCS)[C@]1(C=O)CC1=S | -41.3 ± 0.8 |
| O=CC1(CCSCS)CC1=S | -39.9 ± 0.8 |
| [O-]/C=C1\CC1(S)C/C=[S+]/CS | 17.6 ± 2.5 |

Start: CC(C)(C)C/C=[O+]/C(F)(F)F

| product | reaction energy (kcal/mol) |
|---|---|
| C[C+](C)CC(C)OC(F)(F)F | -7.1 ± 0.8 |
| CCC(OC(F)(F)F)[C+](C)C | -1.6 ± 0.8 |
| CC(C)(C)C[CH+]F.O=C(F)F | 11.2 ± 0.8 |